Lowest calculated barriers found (gas phase, no zero-point energy; reactants and products apart; closed-shell steps only; machine-learned potential)

Reactions of CC/C(O)=C/C(O)=C(/C)F
→ CCC(=O)/C=C(/O)C(C)F: energy change -13.2 ± 0.7 kcal/mol   Ea = 28.7 ± 0.7 kcal/mol  ([1,5] hydrogen shift)
→ CCC(=O)C/C(O)=C(/C)F: energy change -8.5 ± 0.7 kcal/mol   Ea = 64.1 ± 0.7 kcal/mol  ([1,3] hydrogen shift)
→ C/C=C(/O)C=C=C(C)F.O: energy change 31.7 ± 0.7 kcal/mol   Ea = 97.7 ± 0.7 kcal/mol  (loss of water)
Reactions of C[C@H](P)[C@@H](O)S.O=C1CC1(S)Br
→ C[C@H](P)[C@@H](O)S[C@@]1(O)C[C@]1(S)Br: energy change -27.0 ± 0.8 kcal/mol   Ea = 28.1 ± 0.9 kcal/mol  (addition)
Reactions of N=C(S)C/C=C/O
→ OC1CCC(=S)N1: energy change -27.8 ± 0.5 kcal/mol   Ea = 43.8 ± 0.5 kcal/mol
→ C=CCO.N=C=S: energy change 10.4 ± 0.5 kcal/mol   Ea = 45.7 ± 0.5 kcal/mol
→ N#CC/C=C/O.S: energy change 5.8 ± 0.5 kcal/mol   Ea = 55.2 ± 0.5 kcal/mol  (loss of hydrogen sulfide)
→ O[C@H]1C=C[C@@H](S)N1: energy change -5.6 ± 0.5 kcal/mol   Ea = 65.0 ± 0.5 kcal/mol
→ C/C=C/O.N=C=S: energy change 4.9 ± 0.5 kcal/mol   Ea = 77.6 ± 0.5 kcal/mol
Reactions of F[C@H]1CN[C@@H](Cl)S1
→ Cl.FC1CN=CS1: energy change 5.3 ± 0.5 kcal/mol   Ea = 19.5 ± 0.5 kcal/mol  (loss of hydrogen chloride)
→ FC(S)C/N=C/Cl: energy change 12.1 ± 0.5 kcal/mol   Ea = 47.1 ± 0.5 kcal/mol
→ FC(S)C/N=C\Cl: energy change 9.8 ± 0.5 kcal/mol   Ea = 48.5 ± 0.5 kcal/mol
→ FC(Cl)NCC=S: energy change 14.5 ± 0.5 kcal/mol   Ea = 57.4 ± 0.5 kcal/mol
→ ClC1NC=CS1.F: energy change 6.8 ± 0.5 kcal/mol   Ea = 59.5 ± 0.5 kcal/mol  (loss of hydrogen fluoride)
→ FC1C[NH2+][C-](Cl)S1: energy change 48.8 ± 0.5 kcal/mol   Ea = 75.9 ± 0.5 kcal/mol  ([1,2] hydrogen shift)
Reactions of CC(C)C(N)(CO)CCl
→ CC(C)CC(N)(Cl)CO: energy change -2.5 ± 0.6 kcal/mol   Ea = 58.0 ± 0.6 kcal/mol
→ CC(C)/C(=C\O)CCl.N: energy change 13.6 ± 0.6 kcal/mol   Ea = 72.5 ± 0.6 kcal/mol  (loss of ammonia)
→ C=C(N)C(C)C.C=O.Cl: energy change 33.6 ± 0.6 kcal/mol   Ea = 76.1 ± 2.1 kcal/mol
→ CC(C)C(=N)CO.CCl: energy change 18.0 ± 0.6 kcal/mol   Ea = 84.5 ± 2.1 kcal/mol  (loss of chloromethane)
→ C=O.CC(C)C(N)CCl: energy change 20.3 ± 0.6 kcal/mol   Ea = 92.2 ± 0.6 kcal/mol  (loss of formaldehyde)
Reactions of CC1=CCC(S)(Cl)O1
→ CC1=CCC(=S)O1.Cl: energy change 2.9 ± 0.6 kcal/mol   Ea = 27.4 ± 0.6 kcal/mol  (loss of hydrogen chloride)
→ Cc1ccc(S)o1.Cl: energy change 0.7 ± 0.6 kcal/mol   Ea = 31.3 ± 0.6 kcal/mol  (loss of hydrogen chloride)
→ CC(=O)CCC(=S)Cl: energy change -6.2 ± 0.6 kcal/mol   Ea = 34.8 ± 0.6 kcal/mol
→ C/C(O)=C/CC(=S)Cl: energy change 3.6 ± 0.6 kcal/mol   Ea = 40.5 ± 0.6 kcal/mol
→ C/C(Cl)=C/CC(=O)S: energy change -7.2 ± 0.6 kcal/mol   Ea = 53.4 ± 0.6 kcal/mol
→ Cc1ccc(Cl)o1.S: energy change 6.7 ± 0.6 kcal/mol   Ea = 58.8 ± 0.6 kcal/mol  (loss of hydrogen sulfide)